Lowest calculated barriers found (gas phase, no zero-point energy; products apart; closed-shell steps only)

From OB(O)C1=NOCC1
  C=C=NB(O)O.C=O   ΔE +1.8 ± 0.6 kcal/mol; barrier 45.7 ± 0.6 kcal/mol
  O=NC1(B(O)O)CC1   ΔE +30.6 ± 0.6 kcal/mol; barrier 59.0 ± 2.1 kcal/mol
  OB(O)C1=CC[OH+][N-]1   ΔE +58.9 ± 0.6 kcal/mol; barrier 74.0 ± 0.6 kcal/mol
  C/C=C(\N=O)B(O)O   ΔE +22.3 ± 0.6 kcal/mol; barrier 76.4 ± 0.6 kcal/mol
  C1=NOCC1.O=BO   ΔE +33.0 ± 0.6 kcal/mol; barrier 77.7 ± 0.6 kcal/mol
  C=CC(N=O)B(O)O   ΔE +33.3 ± 0.6 kcal/mol; barrier 79.1 ± 0.6 kcal/mol